Calculated reaction energies (gas phase, no zero-point energy; products apart; machine-learned potential, ±0.6 kcal/mol)

reaction, reaction energy (kcal/mol)
C=CCS[SiH](C)/N=C\O >> C=CC.C[Si](=S)/N=C\O  +8
C=CCS[SiH](C)/N=C\O >> C.C=CCS/[SiH]=N\C=O  +38
C=CCS[SiH](C)/N=C\O >> C=CC=S.C[SiH2]/N=C\O  +47
C=CCS[SiH](C)/N=C\O >> O.[C-]#[N+][SiH](C)SCC=C  +18